[1,4] hydrogen shift: 12 computed examples (electronic energies, gas phase; closed-shell steps only)

barrier, reaction energy in kJ/mol
C=CN1CC=CC1 | C/C=[N+]1\[CH-]C=CC1 | 194 ± 2 | 79 ± 2
C=CC(C)N/C=C/C#CC | C=C[C-](C)/[NH+]=C\CC#CC | 205 ± 3 | 110 ± 3
C=CCN/C=C/O | C=C[CH-]/[NH+]=C\CO | 187 ± 2 | 80 ± 2
C/N=C1/C(Cl)=C(N)NC2CN12 | C=N[C-]1C(Cl)=C(N)NC2C[NH+]12 | 266 ± 3 | 240 ± 3
C=CC([SiH3])N/C=C/C(F)(F)F | C=C[C-]([SiH3])/[NH+]=C\CC(F)(F)F | 184 ± 3 | 71 ± 3
C=CC(C=O)N/C=C/C1CC1 | C=CC(=C/[O-])/[NH+]=C\CC1CC1 | 161 ± 3 | 22 ± 3
C=NN(C)C(=C)CO | C=N/[N+](C)=C(\C)C[O-] | 228 ± 2 | 195 ± 2
C=C1C(C#N)=CC2CN12 | C[C-]1C(C#N)=CC2C=[N+]12 | 334 ± 3 | 231 ± 3
C/C=N\N=C(C)C | C=C[N-][NH+]=C(C)C | 168 ± 2 | 101 ± 2
C=CNC(C=C)c1ccco1 | C=C/C(=[NH+]\[CH-]C)c1ccco1 | 190 ± 3 | 58 ± 3
C=C/C(P)=C1\CN1C | C/C=C(\[PH-])C1=[N+](C)C1 | 214 ± 2 | 140 ± 9
C=NCC(Cl)=C=NC | C=N/C=C(\Cl)[C]NC | 250 ± 2 | 81 ± 2